Calculated relative energies of isomers, kJ/mol (gas phase, electronic energies; best shapes found)

C/C=C\C(=S)SN=O  0
C/C=C\SC(=S)N=O  34 ± 2
C=C[C@@H]1S[C@@]1(S)N=O  36 ± 2
CC(C=S)C(=S)N=O  46 ± 9
CC1C=[S+]C([S-])=NO1  49 ± 9